Computed reactant, transition state and product (gas phase, electronic energies; ±0.5 kcal/mol)

COCSC(=O)O → COCS.O=C=O (loss of carbon dioxide)

Reactant (Å):
C 1.1 1.3 -0.6
O 1.3 0.1 -1.3
C 0.8 -1.0 -0.5
S -1.0 -1.2 -0.6
C -1.4 -0.4 1.0
O -0.6 -0.0 1.8
O -2.7 -0.4 1.3
H 1.6 2.1 -1.3
H 1.5 1.3 0.4
H 0.0 1.5 -0.6
H 1.2 -1.9 -1.0
H 1.1 -1.0 0.5
H -3.2 -0.8 0.5

Transition state (Å), 40 kcal/mol above it:
C 1.5 0.9 -0.5
O 1.4 -0.4 -1.0
C 0.4 -1.2 -0.4
S -1.3 -0.6 -0.9
C -1.8 0.5 0.8
O -1.4 1.6 1.0
O -2.4 -0.5 1.4
H 2.3 1.4 -0.9
H 1.6 0.9 0.6
H 0.6 1.5 -0.7
H 0.5 -2.2 -0.7
H 0.5 -1.1 0.7
H -2.1 -1.2 0.3

Product (Å), at -8 kcal/mol:
C 1.2 0.5 -0.2
O 1.4 -0.6 -1.0
C 0.4 -1.6 -0.9
S -1.2 -1.2 -1.4
C -1.6 1.8 1.6
O -1.3 2.9 1.3
O -1.9 0.7 1.8
H 2.0 1.1 -0.3
H 1.1 0.2 0.9
H 0.3 1.0 -0.4
H 0.8 -2.4 -1.5
H 0.4 -2.0 0.1
H -1.7 -0.8 -0.2

Bond lengths, start to saddle to product (Å; atoms in order): S4–C5 1.78, 2.11, 4.22; O7–H13 0.96, 1.32, 2.54; S4–H13 2.48, 1.57, 1.34